Calculated reactions (gas phase, electronic energies; reactants and products apart; closed-shell steps only)

CCC1[CH2:3][S:4]1.C[Si:1]1([N:2]=O)CO1 → CC[C@H]([CH2:3][Si@:1]1(C)CO1)[S:4][N:2]=O (two become one): broken Si1–N2, C3–S4; formed Si1–C3, N2–S4; ΔE -1.29 ± 0.09 eV, barrier 1.39 ± 0.09 eV

CCC1[CH2:3][S:4]1.C[Si:1]1(N=O)O[CH2:2]1 → CC[C@@H]1[CH2:3][CH2:2]O[Si@:1](C)(N=O)[S:4]1 (two become one): broken Si1–C2, C3–S4; formed Si1–S4, C2–C3; ΔE -3.50 ± 0.09 eV, barrier 1.65 ± 0.09 eV

C/[CH:1]=C1/CC[CH2:2][PH:3][CH2:4]1 → C[CH2:1]C(CC[CH:2]=[PH:3])=[CH2:4] (rearrangement): broken C2–H5, P3–C4; formed C1–H5; ΔE 1.09 ± 0.02 eV, barrier 2.46 ± 0.02 eV

C/[CH:1]=[C:2]1/CCC[PH:3]C1 → C[CH2:1][C:2]12CCC[P:3]1C2 (rearrangement): broken P3–H4; formed C1–H4, C2–P3; ΔE -0.09 ± 0.02 eV, barrier 2.67 ± 0.09 eV

C(=C1\CCC[PH:2][CH2:3]1)/[CH3:1] → C(C(CCC[PH2:2])=[CH2:3])=[CH2:1] (rearrangement): broken C1–H4, P2–C3; formed P2–H4; ΔE 1.04 ± 0.02 eV, barrier 2.89 ± 0.09 eV

CC#C[C:2](C)(C=[CH2:1])[N:3]=[CH2:4] → CC#C/[C:2](C)=C\[CH3:1].[N:3]#[CH:4] (loss of hydrogen cyanide): broken C2–N3, C4–H5; formed C1–H5; ΔE -0.21 ± 0.03 eV, barrier 1.77 ± 0.03 eV

C=C[C:1](C)(C#[C:2]C)[N:3]=[CH2:4] → C=C[C:1](C)=C=[CH:2]C.[N:3]#[CH:4] (loss of hydrogen cyanide): broken C1–N3, C4–H5; formed C2–H5; ΔE -0.06 ± 0.03 eV, barrier 1.79 ± 0.03 eV

C=NC(C)([CH:2]=[CH2:1])[C:3]#C[CH3:4] → C=N[C@]1(C)[C@@H:2]([CH3:1])[C:3]1=C=[CH2:4] (rearrangement): broken C4–H5; formed C1–H5, C2–C3; ΔE 0.61 ± 0.03 eV, barrier 2.35 ± 0.03 eV

C=CC(C)([C:1]#C[CH3:2])[N:3]=[CH2:4] → C=CC1(C)[C:1](=C=[CH2:2])[N:3]1[CH3:4] (rearrangement): broken C2–H5; formed C1–N3, C4–H5; ΔE 1.01 ± 0.03 eV, barrier 2.80 ± 0.03 eV

C=CC(C)(C#C[CH3:1])[N:2]=[CH2:3] → C=CC1(C)C#C[CH2:1][CH2:3][NH:2]1 (rearrangement): broken C1–H4; formed C1–C3, N2–H4; ΔE 0.94 ± 0.03 eV, barrier 2.83 ± 0.03 eV

CC#C[C:3](C)(N=[CH2:4])[CH:2]=[CH2:1] → CC#C/[C:3](C)=N\[CH3:4].[CH:1]#[CH:2] (loss of acetylene): broken C1–H5, C2–C3; formed C4–H5; ΔE 1.39 ± 0.03 eV, barrier 2.90 ± 0.03 eV

C[C@H:1]1[NH:2][C@@H](OCBr)CC[O:3]1 → C/[CH:1]=[N:2]/C(CC[OH:3])OCBr (rearrangement): broken C1–O3, N2–H4; formed O3–H4; ΔE 0.48 ± 0.03 eV, barrier 2.95 ± 0.03 eV